Loss of methanethiol, calculated reaction energy and barrier (gas phase, no zero-point energy; products apart; closed-shell steps only; from a machine-learned potential, ±3 kJ/mol)

reaction energy, barrier in kJ/mol
CC#CC#CP(N)C(S)SC>>CC#CC#CP(=[NH2+])=C[S-].CS  97  165
C/C=C\C(O)(PC)SC>>C/C=C\C(=O)PC.CS  36  203
CS[C@H](O)[C@@H](C)NCF>>CC(C=O)NCF.CS  66  206
N/C(=C/O)C(N)(P)CS>>CS.N/C(P)=C(\N)C=O  23  221
CS[C@H](C)[C@H](S)CO>>C/C=C(/S)CO.CS  95  311